Calculated relative energies of isomers, eV (gas phase, electronic energies; best shapes found; machine-learned potential)

| isomer | energy |
|---|---|
| C[C@@]12C=N[C@@](C=O)(CC1)[C@H]2O | 0.00 |
| CC1=CN=C(C(=O)CO)CC1 | 0.02 ± 0.03 |
| CC1C=NC(C(=O)CO)=CC1 | 0.15 ± 0.03 |
| CC1=CCC(C(=O)CO)N=C1 | 0.20 ± 0.03 |

---

| isomer | energy |
|---|---|
| CP1O[SiH2]OC(CS)=C1N | 0.00 |
| CP1O[SiH2]OC(CS)C1=N | 0.01 ± 0.03 |
| CP1O[SiH2]O[C@@]2(CS2)[C@H]1N | 0.09 ± 0.03 |

---

| isomer | energy |
|---|---|
| C[C@@H]1C=C[C@](C)(S)O1 | 0.00 |
| C=CC(C)OC(C)=S | 0.21 ± 0.03 |
| CC(=S)/C=C\C(C)O | 0.41 ± 0.02 |

---

| isomer | energy |
|---|---|
| CC1CN(C)COC1(C)C | 0.00 |
| C=CCN(C)COC(C)C | 1.08 ± 0.03 |
| CC1C[NH+](C)[CH-]OC1(C)C | 2.45 ± 0.03 |

---

| isomer | energy |
|---|---|
| CC(=O)C(C)C(C)(C)Cl | 0.00 |
| CC(=O)[C@@H](C)[C@H](C)CCl | 0.15 ± 0.03 |
| C=C(O)C(C)C(C)(C)Cl | 0.47 ± 0.03 |

---

| isomer | energy |
|---|---|
| CC(F)C=S | 0.00 |
| CS/C=C/F | 0.21 ± 0.02 |
| C=[S+][CH-]CF | 1.55 ± 0.02 |